Calculated reactions, lowest barriers found (electronic energies, gas phase; closed-shell steps only; ±1.8 kJ/mol)

Start: C=C(S)/C=N/S
- CC(=S)/C=N/S: energy change -13 kJ/mol, barrier 245 kJ/mol  ([1,3] hydrogen shift)